Computed reactions, easiest found (gas phase, electronic energies; relative to separate molecules)

reactant: C[C@@H]1CS[C@@H](S)C[C@@H]1C
product: C[C@H](CS)[C@@H](C)CC=S
reaction energy: 84 ± 3 kJ/mol
barrier: 187 ± 3 kJ/mol

reactant: C[C@@H]1CS[C@@H](S)C[C@@H]1C
product: CC1C[SH+]C([S-])CC1C
reaction energy: 161 ± 3 kJ/mol
barrier: 187 ± 3 kJ/mol

reactant: C[C@@H]1CS[C@@H](S)C[C@@H]1C
product: CC1C[CH-][SH+]SCC1C
reaction energy: 197 ± 3 kJ/mol
barrier: 294 ± 9 kJ/mol

reactant: C[C@@H]1CS[C@@H](S)C[C@@H]1C
product: CC(C)C(C)CSC=S
reaction energy: 64 ± 3 kJ/mol
barrier: 425 ± 3 kJ/mol

reactant: N#COC1(C#N)C=CC1=C=O
product: N#CC1=CC(N=C=O)C1=C=O
reaction energy: -137 ± 3 kJ/mol
barrier: 90 ± 3 kJ/mol

reactant: N#COC1(C#N)C=CC1=C=O
product: N#CO/C(C#N)=C/C=C=C=O
reaction energy: -2 ± 3 kJ/mol
barrier: 136 ± 3 kJ/mol

reactant: N#COC1(C#N)C=CC1=C=O
product: N#COC1=C(C(=O)C#N)C=C1
reaction energy: 106 ± 3 kJ/mol
barrier: 288 ± 3 kJ/mol

reactant: C=C(N)C(=O)C=C=O
product: C=C1NC(=O)CC1=O
reaction energy: -108 ± 2 kJ/mol
barrier: 210 ± 2 kJ/mol

reactant: C=C(N)C(=O)C=C=O
product: N=C1CC1(O)C=C=O
reaction energy: 180 ± 2 kJ/mol
barrier: 231 ± 2 kJ/mol

reactant: N=NC(N)(F)Cl.OC(=S)N=S
product: NC(F)(Cl)NNSC(=O)N=S
reaction energy: -77 ± 9 kJ/mol
barrier: 33 ± 9 kJ/mol

reactant: N=NC(N)(F)Cl.OC(=S)N=S
product: N=N[C@@](F)(Cl)NS[C@H](O)N=S
reaction energy: 11 ± 9 kJ/mol
barrier: 197 ± 9 kJ/mol